Easiest reactions found, calculated (gas phase, no zero-point energy; relative to the pair in contact; products in contact; from a machine-learned potential, ±3 kJ/mol)

{"reactant": "C/C=C/Br.C=[N+]([O-])[O-]", "reactions_kj_mol": [{"product": "C/C=[C-]/Br.C[N+](=O)[O-]", "barrier": 97, "reaction_energy": 77, "type": "hydrogen transfer between molecules"}, {"product": "C/C=C/C[N+](=O)[O-].[Br-]", "barrier": 102, "reaction_energy": -191, "type": "substitution at carbon"}, {"product": "C=[N+]([O-])O/C=C\\C.[Br-]", "barrier": 129, "reaction_energy": -60, "type": "substitution at carbon"}, {"product": "[CH]N([O-])OC(C)CBr", "barrier": 179, "reaction_energy": 118, "type": "addition"}]}


{"reactant": "CP(C)C=S(=O)([O-])Cl.F", "reactions_kj_mol": [{"product": "C=S(=O)([O-])Cl.CP(C)F", "barrier": 143, "reaction_energy": 7}]}